Calculated reactions, lowest barriers found (electronic energies, gas phase; reactants and products apart; machine-learned potential, ±0.8 kcal/mol)

Reactant: CC(=O)OCN=C=N.CCO
Product: CCOC(=N)NCOC(C)=O
Barrier: 33 kcal/mol
Reaction energy: -27 kcal/mol

Reactant: CC(=O)OCN=C=N.CCO
Product: CCO/C(N)=N\COC(C)=O
Barrier: 36 kcal/mol
Reaction energy: -22 kcal/mol

* * *

Reactant: C=[O+][O-].N=C=NCc1ccco1
Product: c1coc(C/N=C2/NCOO2)c1
Barrier: -1 kcal/mol
Reaction energy: -61 kcal/mol

Reactant: C=[O+][O-].N=C=NCc1ccco1
Product: N=C=NC[C@]12COO[C@H]1C=CO2
Barrier: 0 kcal/mol
Reaction energy: -53 kcal/mol

Reactant: C=[O+][O-].N=C=NCc1ccco1
Product: C=O.N=C=[N+]([O-])Cc1ccco1
Barrier: 16 kcal/mol
Reaction energy: -26 kcal/mol

Reactant: C=[O+][O-].N=C=NCc1ccco1
Product: C=O.[O-]NC#[N+]Cc1ccco1
Barrier: 19 kcal/mol
Reaction energy: -20 kcal/mol